Easiest reactions found, calculated (gas phase, no zero-point energy; products apart; ±0.7 kcal/mol)

product, reaction energy, barrier (kcal/mol)

From CN(C)C(O)CC(C)(C)C
CC(C)(C)CC=O.CNC	14	36  (loss of dimethylamine)
CC(C)(C)C.CN(C)C=O	-6	74